Loss of formaldehyde, calculated reaction energy (gas phase, no zero-point energy; products apart; closed-shell steps only; machine-learned potential)

reaction energy in kcal/mol
- NC1(OCO)CO1 → C=O.NC(=O)CO: -16.8 ± 0.5
- CC(=C=C(C)OON)CO → C=O.CC#CC(C)OON: 20.3 ± 0.7
- O=CC(F)O/C=C/CCO → C=CCOC(F)C=O.C=O: 21.0 ± 0.7
- C=C[C@@]1(OC)N=NC[C@@H]1CO → C/C=C1/N=NCC1CO.C=O: 7.2 ± 0.8
- C=C[C@@]1(OC)N=NC[C@@H]1CO → C=CC1=NNCC1CO.C=O: 5.8 ± 0.8
- C=C(Cl)C(=C)CO → C=C=C(C)Cl.C=O: 33.4 ± 0.5
- CCCOC=O → C=O.CCC=O: 31.4 ± 0.2
- CC(=O)OC(C=O)Cc1ccccc1 → C=O.CC(=O)O/C=C\c1ccccc1: 28.5 ± 0.6
- CCP(C)C(=O)C#CCO → C#CC(=O)P(C)CC.C=O: 21.1 ± 0.7
- O=CC(F)O/C=C/CCO → C/C=C/OC(F)C=O.C=O: 19.3 ± 0.7
- CNC(C)(CO)C1=NC1 → C=O.CNC(C)C1=NC1: 21.2 ± 0.6
- COCC(C)(C)/C=C\S → C=O.CC(C)=CC(C)S: 5.8 ± 0.6
- C[C@@H]1CC=C(CO)N(C)[C@H]1C → C=O.C[C@@H]1CC=CN(C)[C@H]1C: 21.6 ± 0.8
- O=COCCC(F)F → C=O.O=CCC(F)F: 33.7 ± 0.6
- COC(=O)CC(OC(C)=O)B(O)O → C=O.CC(=O)OC(C[C]O)B(O)O: 86.0 ± 0.9